Computed reactions and barriers (gas phase, electronic energies; products apart; closed-shell steps only; machine-learned potential)

N[C@@H:1]1[NH:2][C@@H:3](C2CC2)[O:4]1>>C1CC1[CH:3]=[O:4].N[CH:1]=[NH:2]
broken C1–O4, N2–C3
activation energy 34 ± 1 kcal/mol; ΔE -4 ± 1 kcal/mol

N[C@@H:1]1[NH:2][C@@H:3](C2CC2)[O:4]1>>C1CC1[CH:3]=[NH:2].N[CH:1]=[O:4]
broken C1–N2, C3–O4
activation energy 35 ± 1 kcal/mol; ΔE -10 ± 1 kcal/mol

CCN(N)C[C:1](C(C)=[NH:3])=[O:2]>>CCN(N)C[C:1]1([OH:2])C(C)=[N:3]1
broken N3–H4; formed C1–N3, O2–H4
activation energy 59 ± 2 kcal/mol; ΔE 25 ± 1 kcal/mol

CCN(N)[CH2:1]C(C(C)=N)=[O:2]>>CCN(N)/[CH:1]=C(\C(C)=N)[OH:2]
broken C1–H3; formed O2–H3
activation energy 69 ± 1 kcal/mol; ΔE 5 ± 1 kcal/mol

CC(=N)C(=O)C[N:2]([CH2:1]C)[NH2:3]>>CC(=N)C(=O)C/[N:2]=[CH:1]\C.[NH3:3]
broken C1–H4, N2–N3; formed N3–H4
activation energy 76 ± 1 kcal/mol; ΔE -11 ± 1 kcal/mol

CCN(C[C:2](=O)[C:3](C)=N)[NH2:1]>>CCN1C[C:2](=O)[NH:1]1.C[CH:3]=N
broken N1–H4, C2–C3; formed N1–C2, C3–H4
activation energy 90 ± 1 kcal/mol; ΔE 15 ± 1 kcal/mol

S=C1CCC=[C:2]=C1[NH2:1]>>S=C1CCC=[CH:2]C1=[NH:1]
broken N1–H3; formed C2–H3
activation energy 33 ± 1 kcal/mol; ΔE -38 ± 1 kcal/mol

NC1=[C:1]=C[CH2:2]C[C:3]1=[S:4]>>NC1=[C:1]2C=[CH:2]C[C:3]12[SH:4]
broken C2–H5; formed C1–C3, S4–H5
activation energy 51 ± 1 kcal/mol; ΔE 19 ± 1 kcal/mol